Substituent effects on [R]c1ccc[nH]1 with chloride, calculated (gas phase, electronic energies; relative to the pair in contact; closed-shell steps only; lowest routes found)

R = silyl: [Cl-].[SiH3]c1ccc[nH]1 → [NH-]/C([SiH3])=C\C=C/Cl

barrier, reaction energy (kcal/mol)
methyl: 91.3 ± 0.5, 47.1 ± 0.5
methoxycarbonyl: 96.8 ± 0.8, 61.9 ± 0.7
propynyl: 100.2 ± 0.7, 60.8 ± 0.6
silyl: 101.6 ± 0.5, 64.4 ± 0.5
acetoxy: 102.3 ± 0.8, 51.4 ± 0.7
methoxymethyl: 107.6 ± 0.7, 60.0 ± 0.7
hydroxy: 108.0 ± 2.1, 54.8 ± 0.5
carboxymethyl: 115.9 ± 0.7, 72.7 ± 0.7